Computed reactions, easiest found (electronic energies, gas phase; reactants and products apart; closed-shell steps only; ±0.4 kcal/mol)

{
 "reactant": "FC(F)CBr.[SiH4]",
 "reactions_kcal_mol": [
  {
   "product": "CC(F)F.[SiH3]Br",
   "reaction_energy": -37.9,
   "barrier": 70.2
  },
  {
   "product": "FCCBr.F[SiH3]",
   "reaction_energy": -42.6,
   "barrier": 70.5
  },
  {
   "product": "FC(F)C([SiH3])Br.[H][H]",
   "reaction_energy": 6.4,
   "barrier": 78.8
  },
  {
   "product": "F.FC([SiH3])CBr",
   "reaction_energy": -6.0,
   "barrier": 89.4
  }
 ]
}

* * *

{
 "reactant": "COC(=O)CBr.[SiH4]",
 "reactions_kcal_mol": [
  {
   "product": "COC(CBr)O[SiH3]",
   "reaction_energy": -26.6,
   "barrier": 38.4,
   "type": "addition"
  },
  {
   "product": "CO[SiH3].O=CCBr",
   "reaction_energy": -11.6,
   "barrier": 43.0
  },
  {
   "product": "COC(O)([SiH3])CBr",
   "reaction_energy": 1.4,
   "barrier": 69.5,
   "type": "addition"
  },
  {
   "product": "CO.O=C([SiH3])CBr",
   "reaction_energy": 13.5,
   "barrier": 72.6
  },
  {
   "product": "COC(=O)C([SiH3])Br.[H][H]",
   "reaction_energy": 5.2,
   "barrier": 74.9
  },
  {
   "product": "C.O=C(CBr)O[SiH3]",
   "reaction_energy": -40.9,
   "barrier": 76.4
  }
 ]
}

* * *

{
 "reactant": "SCBr.[SiH4]",
 "reactions_kcal_mol": [
  {
   "product": "[H][H].[SiH3]SCBr",
   "reaction_energy": -8.8,
   "barrier": 50.0
  },
  {
   "product": "CS.[SiH3]Br",
   "reaction_energy": -35.5,
   "barrier": 52.5
  },
  {
   "product": "Br.[SiH3]CS",
   "reaction_energy": -12.5,
   "barrier": 58.1
  },
  {
   "product": "[H][H].[SiH3]C(S)Br",
   "reaction_energy": 4.8,
   "barrier": 74.0
  }
 ]
}